Calculated reactions, lowest barriers found (gas phase, electronic energies; products apart; closed-shell steps only)

**CC(C)(ON)C(=O)CO**
* CC(C)=C(O)CO.N=O, ΔE 39 ± 1 kcal/mol; Ea = 53 ± 1 kcal/mol
* CC(C)=O.NC(=O)CO, ΔE -44 ± 1 kcal/mol; Ea = 55 ± 1 kcal/mol
* CC1(C)ONC1=O.CO, ΔE 19 ± 1 kcal/mol; Ea = 88 ± 1 kcal/mol
* CC(C)(CC(=O)O)ON, ΔE -22 ± 1 kcal/mol; Ea = 105 ± 1 kcal/mol
* C=O.CC(C)(C=O)ON, ΔE 26 ± 1 kcal/mol; Ea = 107 ± 1 kcal/mol

* * *

**B/C(N)=C(/Cl)CC**
* CC[C@]1(Cl)B[C@H]1N, ΔE 26 ± 1 kcal/mol; Ea = 36 ± 1 kcal/mol

* * *

**C=NSC(N)(C#CO)CP**
* C=NSC([NH3+])(C#C[O-])CP, ΔE 3 ± 1 kcal/mol; Ea = 40 ± 1 kcal/mol
* CN=S.N=C(C#CO)CP, ΔE 31 ± 2 kcal/mol; Ea = 48 ± 1 kcal/mol
* C=NSC(N)(C=C=O)CP, ΔE -32 ± 1 kcal/mol; Ea = 61 ± 1 kcal/mol

* * *

**C[SiH2]C1=CSC(C=S)=CC1C**
* C#C[SiH2]C.C/C=C\C(=S)C=S, ΔE 56 ± 1 kcal/mol; Ea = 67 ± 1 kcal/mol
* C[SiH2][C@]12CSC(=C=S)[C@H]1[C@H]2C, ΔE 19 ± 1 kcal/mol; Ea = 84 ± 1 kcal/mol
* C[SiH2][C@]12SC=C3S[C@H]1[C@@H](C)[C@@H]32, ΔE 56 ± 1 kcal/mol; Ea = 92 ± 1 kcal/mol